Reactions found by calculation (gas phase, no zero-point energy; reactants and products apart; closed-shell steps only)

O=CC(=O)C([O:3][CH2:2][CH3:1])=[NH:4] → O=CC(=O)C(=[O:3])[NH2:4].[CH2:1]=[CH2:2] (loss of ethylene): broken C1-H5, C2-O3; formed N4-H5; activation energy 51 ± 1 kcal/mol, energy change +7 ± 1 kcal/mol

CCOC(=[NH:1])[C:2](C=O)=[O:3] → CCOC1=[N:1][C:2]1(C=O)[OH:3] (rearrangement): broken N1-H4; formed N1-C2, O3-H4; activation energy 58 ± 2 kcal/mol, energy change +24 ± 1 kcal/mol

CC[O:1][C:2](=N)[C:3](=O)C=O → CC[O:1][C:3](=O)C=O.[NH+]#[C-:2] (fragmentation): broken O1-C2, C2-C3; formed O1-C3; activation energy 59 ± 1 kcal/mol, energy change +16 ± 1 kcal/mol

N=C(C(=O)C=O)[O:3][CH2:2][CH3:1] → N=C(C(=O)C=O)[OH:3].[CH2:1]=[CH2:2] (loss of ethylene): broken C1-H4, C2-O3; formed O3-H4; activation energy 66 ± 1 kcal/mol, energy change +19 ± 1 kcal/mol

CCO[C:1](=[NH:2])[C:3](=O)[CH:4]=O → CCO[C:1]#[N:2].O=[CH2:4].[O+]#[C-:3] (fragmentation): broken C1-C3, N2-H5, C3-C4; formed C4-H5; activation energy 75 ± 1 kcal/mol, energy change +27 ± 1 kcal/mol

O=C=[C:1]=C[OH:2].OC1P[C:4]1=[CH2:3] → O=C=[C:1](C=[O:2])[C@@:4]1([CH3:3])P[C@@H]1O (addition): broken O2-H5; formed C1-C4, H5-C3; activation energy 17 ± 1 kcal/mol, energy change -55 ± 1 kcal/mol

O=C=[C:1]=C[OH:2].OC1P[C:4]1=[CH2:3] → O=C=[C:1](C=[O:2])[CH2:3][C@H:4]1P[C@@H]1O (addition): broken O2-H5; formed C1-C3, H5-C4; activation energy 18 ± 1 kcal/mol, energy change -54 ± 1 kcal/mol

O=C=[C:1]=[CH:2]O.O[CH:4]1PC1=[CH2:3] → O=C=[CH:1][CH:2](O)[CH2:3]C1=[PH]=[C:4]1O (addition): broken C4-H5; formed C1-H5, C2-C3; activation energy 36 ± 1 kcal/mol, energy change -30 ± 1 kcal/mol

OC1P[C:4]1=[CH2:3].O[CH:2]=C=C=[O:1] → O[C@H]1P[C@:4]12[O:1]C#C[C@@H:2](O)[CH2:3]2 ([4+2] cycloaddition): formed O1-C4, C2-C3; activation energy 46 ± 1 kcal/mol, energy change +27 ± 1 kcal/mol

C1[C@@H]2C[NH:1]O[C@H]12.N=CSN=[C:2]=[O:3] → N=CS/N=[C:2](\[N:1]1C[C@H]2C[C@H]2O1)[OH:3] (addition): broken N1-H4; formed N1-C2, H4-O3; activation energy 30 ± 1 kcal/mol, energy change -10 ± 1 kcal/mol

C1[C@@H]2C[NH:1]O[C@H]12.O=C=NS[CH:3]=[NH:2] → O=C=NS[C@@H:3]([N:1]1C[C@H]2C[C@H]2O1)[NH2:2] (addition): broken N1-H4; formed N1-C3, H4-N2; activation energy 38 ± 1 kcal/mol, energy change -16 ± 1 kcal/mol

NCSC[N:2]=[CH2:1].NN/[C:3](F)=C\[SH:4] → NCSC[NH:2][CH2:1][C:3](F)(C=[S:4])NN (addition): broken S4-H5; formed C1-C3, N2-H5; activation energy 12 ± 1 kcal/mol, energy change -22 ± 1 kcal/mol

CO/C=C(/N)C[CH2:1][CH2:2][Cl:3] → CO/C=C(/N)C[CH:1]=[CH2:2].[ClH:3] (loss of hydrogen chloride): broken C1-H4, C2-Cl3; formed Cl3-H4; activation energy 60 ± 1 kcal/mol, energy change +20 ± 1 kcal/mol

CO/[CH:1]=C(/N)[CH2:2][CH2:3][CH2:4]Cl → CO[CH2:1]C(N)=[CH2:2].Cl[CH:4]=[CH2:3] (fragmentation): broken C2-C3, C4-H5; formed C1-H5; activation energy 61 ± 1 kcal/mol, energy change +25 ± 1 kcal/mol

CO/[CH:1]=C(\CCCCl)[NH2:2] → CO[CH2:1]C(CCCCl)=[NH:2] ([1,3] hydrogen shift): broken N2-H3; formed C1-H3; activation energy 62 ± 1 kcal/mol, energy change -3 ± 1 kcal/mol

CO/C=C(/[NH2:1])[CH2:2]CCCl → CO/C=C(/[NH3+:1])[CH-:2]CCCl ([1,3] hydrogen shift): broken C2-H3; formed N1-H3; activation energy 77 ± 1 kcal/mol, energy change +63 ± 1 kcal/mol

CO/C=[C:1](/[NH2:2])[CH2:3]CCCl → COC=[C:1]=[NH:2].ClCC[CH3:3] (fragmentation): broken C1-C3, N2-H4; formed C3-H4; activation energy 114 ± 1 kcal/mol, energy change +35 ± 1 kcal/mol

C[C:2](=[CH2:1])[O:3]C(C1(O)CC1)=[CH2:4] → C[C:2]#[CH:1].OC1(C(=[O:3])[CH3:4])CC1 (fragmentation): broken C1-H5, C2-O3; formed C4-H5; activation energy 56 ± 1 kcal/mol, energy change +15 ± 1 kcal/mol

CC(=[CH2:1])[O:2][C:3](C1(O)CC1)=[CH2:4] → CC([CH3:1])=[O:2].OC1([C:3]#[CH:4])CC1 (loss of acetone): broken O2-C3, C4-H5; formed C1-H5; activation energy 59 ± 1 kcal/mol, energy change +20 ± 1 kcal/mol

C=[C:3](C1(O)CC1)[O:2]C(C)=[CH2:1] → C=[C:3](C1(O)CC1)[CH2:1]C(C)=[O:2] ([1,3] shift of a group): broken O2-C3; formed C1-C3; activation energy 68 ± 1 kcal/mol, energy change -20 ± 1 kcal/mol

OC1([C:3](OC(=[CH2:1])[CH3:2])=[CH2:4])CC1 → OC1([CH:3]2OC(=[CH2:2])[CH2:1][CH2:4]2)CC1 (rearrangement): broken C2-H5; formed C1-C4, C3-H5; activation energy 72 ± 2 kcal/mol, energy change -19 ± 1 kcal/mol